Computed reactions, easiest found (gas phase, electronic energies; closed-shell steps only; from a machine-learned potential)

**CC1=N[C@@H](C)CS[C@]1(C)F**
→ C=CCSC(C)(F)C(C)=N: activation energy 307 ± 3 kJ/mol   ΔE = 74 ± 3 kJ/mol
→ C/C(=N/[C@@H](C)C=S)[C@@H](C)F: activation energy 329 ± 9 kJ/mol   ΔE = 83 ± 3 kJ/mol
→ C=C(C)/N=C(/C)C(C)(F)S: activation energy 331 ± 9 kJ/mol   ΔE = 82 ± 3 kJ/mol